Calculated barriers for different R in [R]CC(=O)F with cyclopentadiene (addition) (electronic energies, gas phase; relative to separate molecules; lowest routes found; from a machine-learned potential, ±0.04 eV)

R = aminomethyl: C1=CCC=C1.NCCC(=O)F → NCCC(O)(F)C1C=CC=C1

barrier, eV
C1=CCC=C1.O=C(F)CBr → OC(F)(CBr)C1C=CC=C1: 1.53
C1=CCC=C1.O=C(F)CC(F)(F)F → OC(F)(CC(F)(F)F)C1C=CC=C1: 1.55
C1=CCC=C1.O=C(F)Cc1ccco1 → OC(F)(Cc1ccco1)C1C=CC=C1: 1.56
C1=CCC=C1.O=C(F)CC1CO1 → O[C@@](F)(C[C@@H]1CO1)C1C=CC=C1: 1.62
C1=CCC=C1.O=C(F)Cc1cccs1 → OC(F)(Cc1cccs1)C1C=CC=C1: 1.63
C1=CCC=C1.CC(C)CC(=O)F → CC(C)CC(O)(F)C1C=CC=C1: 1.64
C1=CCC=C1.CC(C)(C)CC(=O)F → CC(C)(C)CC(O)(F)C1C=CC=C1: 1.69
C1=CCC=C1.NCCC(=O)F → NCCC(O)(F)C1C=CC=C1: 1.72